Computed reactions and their energies (gas phase, no zero-point energy; products apart; closed-shell steps only)

reaction, reaction energy (kcal/mol)
C#CC/C(O)=C\C#N >> C=C=C.N#CC=C=O  22.0 ± 0.6
C#CC/C(O)=C\C#N >> C#CCC(=O)CC#N  -3.9 ± 0.6
C#CC/C(O)=C\C#N >> N#C/C=C(/O)C1C=C1  19.0 ± 0.6
Nc1ccc(/C=C(/O)C[SiH3])cc1 >> N=C1C=CC(/C=C(/O)C[SiH3])=CC1  27.0 ± 0.8
Nc1ccc(/C=C(/O)C[SiH3])cc1 >> C[SiH3].Nc1ccc(C=C=O)cc1  16.1 ± 0.8
C=C(O)CCCl >> CC(=O)CCCl  -11.4 ± 0.4
C=C(O)CCCl >> C=CC(=C)O.Cl  16.4 ± 0.4
C=C(O)CCCl >> Cl.O=C1CCC1  11.5 ± 0.4
C=C(O)CCCl >> C=C(O)C(C)Cl  -0.8 ± 0.4
C=C(O)CCCl >> C[C@]1(O)C[C@H]1Cl  12.1 ± 0.4
C=C(O)CCCl >> C=C=CCCl.O  30.5 ± 0.4
C=C(O)CCCl >> C=C=O.CCCl  16.0 ± 0.4
CSC/C(O)=C\F >> C=C(O)CF.C=S  25.7 ± 0.5
CSC/C(O)=C\F >> CSCC(=O)CF  -10.4 ± 0.5
CSC/C(O)=C\F >> CC(F)C(=O)CS  -14.4 ± 0.5
CSC/C(O)=C\F >> CSC=C=CF.O  28.2 ± 0.5
CSC/C(O)=C\F >> CSCC#CF.O  45.2 ± 0.5
CSC/C(O)=C\F >> CSC.O=C=CF  32.5 ± 0.5
C=C(O)CS(C)=O >> C=C(O)COSC  6.6 ± 0.5
C=C(O)CS(C)=O >> CC(=O)CS(C)=O  -9.4 ± 0.5
C=C(O)CS(C)=O >> C=C(C)O.C=S=O  17.0 ± 0.5
C=C(O)CS(C)=O >> C=C(O)C[S+]([CH2-])O  28.3 ± 0.5
C=C(O)CS(C)=O >> C=C(O)[CH-][S+](C)O  26.8 ± 0.5
C=C(O)CS(C)=O >> C=C=O.[CH2-][S+](C)O  46.5 ± 0.5
C=C(O)CS(C)=O >> CS(=O)C1CC1O  13.6 ± 0.5
CC(=O)O/C=C(/O)C[N+](=O)[O-] >> C=C(O)C(ON=O)OC(C)=O  -2.7 ± 0.8
N/C=C(\O)CC(F)F >> NCC(=O)CC(F)F  -4.8 ± 0.6
N/C=C(\O)CC(F)F >> N.O=C=CCC(F)F  14.7 ± 0.6
N/C=C(\O)CC(F)F >> N=CC(=O)CC(F)F.[H][H]  27.5 ± 0.6
N/C=C(\O)CC(F)F >> NC=C=CC(F)F.O  33.6 ± 0.6
N/C=C(\O)CC(F)F >> N=C=CCC(F)F.O  22.5 ± 0.6
N/C=C(\O)CC(F)F >> CC(F)F.NC=C=O  25.9 ± 0.6
O/C(=C\C1CC1)Cc1ccc(F)cc1 >> CC/C=C/C(=O)Cc1ccc(F)cc1  -17.4 ± 1.0
C#CCC/C(O)=C\CC#N >> C#CCCC(=O)C1CC1=N  25.9 ± 0.7
C#CCC/C(O)=C\CC#N >> C=C1CCC(=O)C1CC#N  -40.2 ± 0.7
C#CCC/C(O)=C\CC#N >> C#CCC.N#CCC=C=O  20.4 ± 0.7
N#C/C=C(\O)Cc1ccc(C#N)cc1 >> C=C1C=CC(C#N)=CC1.N#CC=C=O  55.9 ± 1.0
C[Si](C)(C)C/C(O)=C/CF >> C=CC(=O)C[Si](C)(C)C.F  1.1 ± 0.7
C[Si](C)(C)C/C(O)=C/CF >> C=C=CCF.C[Si](C)(C)O  8.8 ± 0.7
C[Si](C)(C)C/C(O)=C/CF >> C[Si](C)(C)C=C=CCF.O  27.9 ± 0.7
C[Si](C)(C)C/C(O)=C/CF >> C[Si](C)(C)C.O=C=CCF  18.6 ± 0.7
C/C(O)=C/CF >> C=CC(C)=O.F  2.5 ± 0.4
C/C(O)=C/CF >> C=CC(C)(O)F  -4.9 ± 0.4
C/C(O)=C/CF >> CC(=O)CCF  -9.2 ± 0.4
C/C(O)=C/CF >> C=C=C(C)O.F  28.1 ± 0.4
C/C(O)=C/CF >> C=C=CCF.O  32.6 ± 0.4